Calculated barriers (gas phase, no zero-point energy; machine-learned potential, ±3 kJ/mol)

Reactions of CN[C@](O)(Cl)[C@H](F)NN

| product | barrier (kJ/mol) | kind |
|---|---|---|
| CNC(=O)C(F)NN.Cl | 44 | loss of hydrogen chloride |
| CNC(O)(Cl)/C=[NH+]/[NH-].F | 170 | loss of hydrogen fluoride |